Isomers, calculated energies in eV (gas phase, no zero-point energy; best shapes found; machine-learned potential, ±0.02 eV)

CC1NPOCO1 < CC(NP)OC=O < C/C=N/POCO < CC(N=P)OCO
0.00, 0.45, 0.61, 1.76

C=C/C(CCC)=C(/F)C(=C)C < C=C(C)C1(F)CC=C1CCC < CCC=C=CCC(F)=C(C)C
0.00, 0.30, 0.58

CC1CNCC1(F)F < C[C@H]1CN[C@H](F)[C@@H]1F < C[C@@H](CF)[C@@H](F)C=N
0.00, 0.09, 0.66

C/C(P)=C/C(C)(C)F < C/C(F)=C(\C)C(C)P < C=C(F)CCC(C)P < C[C@H](P)[C@@H]1C[C@]1(C)F
0.00, 0.07, 0.15, 0.44